Loss of hydrogen chloride, calculated barrier and reaction energy (electronic energies, gas phase; products apart; closed-shell steps only; machine-learned potential, ±3 kJ/mol)

barrier, reaction energy in kJ/mol
- C=C(Cl)C(Cl)CCC → C=C=C(Cl)CCC.Cl: 315, +128
- C/C(Cl)=C(/CN)N=C=O → C=C=C(CN)N=C=O.Cl: 324, +150
- CCC(C)(CC)[C@@H](C)[C@@H](C)Cl → C=CC(C)C(C)(CC)CC.Cl: 224, +78
- CC1(C)CCC1(C)Cl → CC1=CCC1(C)C.Cl: 224, +96
- CSC[C@@H](C)[C@@H](C)[C@H](C)Cl → C/C=C(\C)C(C)CSC.Cl: 231, +70
- C[C@@](Cl)(CO)[C@H]1CCOC1 → C=C(CO)C1CCOC1.Cl: 225, +96